Ring closure (ring of 5): 7 computed examples (gas phase, no zero-point energy; closed-shell steps only)

barrier in kJ/mol
CC1(C)[C@H](N)[C@]1(O)C=C=S | CC1(C)[C@@H]2[NH2+]C([S-])=C[C@@]21O | 26 ± 3
O=C(N=S)C(=O)N1COC1O | [O-]c1nso/c1=[N+]1\COC1O | 13 ± 9
CNCC(Br)C1=CN1 | C[NH+]1CC(Br)[C-]2NC21 | 72 ± 2
C=C1N=C=C(Cl)C(C)O1 | C[C@H]1OC2=N[C][C@]1(Cl)C2 | 260 ± 9
C=CC(=C=O)CC#N | C=CC1=C([O-])[N+]#CC1 | 220 ± 9
COCC(=S)O[Si](O)(O)CN | COCC1([S-])[NH2+]C[Si](O)(O)O1 | 38 ± 3
CCC(=C=NC)CN=N | CCC1=C([N-]C)[NH+]=NC1 | 81 ± 3